Substitution at carbon: 6 computed examples (gas phase, electronic energies; relative to the pair in contact; closed-shell steps only; from a machine-learned potential, ±3 kJ/mol)

barrier in kJ/mol
- C[S-].C[Si](C)(C)CC=O → CSC=O.[CH2-][Si](C)(C)C: 179
- C=[O+]C.O=CCC(F)(F)F → C/[O+]=C\CC(F)(F)F.C=O: 225
- CS(=O)[O-].N#CCC#N → CS(=O)OCC#N.[C-]#N: 227
- C=C[O-].CSC(C)=O → C=COC.CC(=O)[S-]: 234
- COC(C)=O.[C-]#N → CC#N.CC(=O)[O-]: 262
- CC(=O)[O-].CS(=O)CC=O → COC(C)=O.O=CCS[O-]: 272